Computed activation energies (gas phase, electronic energies; relative to separate molecules; closed-shell steps only)

{
  "reactant": "C[C@]12CN=C(O)[C@](C)(N1)N2O",
  "reactions_kcal_mol": [
    {
      "product": "C[C@]12CNC(=O)[C@](C)(N1)N2O",
      "barrier": 42,
      "error": 1,
      "type": "[1,3] hydrogen shift"
    },
    {
      "product": "CC12CN=C(O)C(C)(N1)[NH+]2[O-]",
      "barrier": 50,
      "error": 1,
      "type": "[1,2] hydrogen shift"
    },
    {
      "product": "C=N/C(O)=C(/C)N(O)C(C)=N",
      "barrier": 62,
      "error": 2
    },
    {
      "product": "CC1=NC(C)(C/N=C/O)N1O",
      "barrier": 79,
      "error": 1
    }
  ]
}

---

{
  "reactant": "CCOC(F)OCC(C)C",
  "reactions_kcal_mol": [
    {
      "product": "C=C.CC(C)COC(O)F",
      "barrier": 69,
      "error": 1,
      "type": "loss of ethylene"
    },
    {
      "product": "CC(C)C.CC=O.O=CF",
      "barrier": 82,
      "error": 1
    },
    {
      "product": "CCO[C@H](F)O[C@@H](C)CC",
      "barrier": 86,
      "error": 1
    },
    {
      "product": "CC(C)C.CCOC(=O)F",
      "barrier": 94,
      "error": 1
    },
    {
      "product": "CC.CC(C)COC(=O)F",
      "barrier": 95,
      "error": 1,
      "type": "loss of ethane"
    }
  ]
}

---

{
  "reactant": "OC(O)C(S)C1=CCC1",
  "reactions_kcal_mol": [
    {
      "product": "C=CC(=C)C(S)C(O)O",
      "barrier": 40,
      "error": 1,
      "type": "ring opening"
    },
    {
      "product": "O.O=CC(S)C1=CCC1",
      "barrier": 48,
      "error": 1,
      "type": "loss of water"
    },
    {
      "product": "C1=CCC1.OC(O)C=S",
      "barrier": 88,
      "error": 1
    }
  ]
}

---

{
  "reactant": "B.C=NCOc1ccccc1",
  "reactions_kcal_mol": [
    {
      "product": "B[C@@H]1C=C[C@@H](OCN=C)C=C1",
      "barrier": 33,
      "error": 1,
      "type": "addition"
    },
    {
      "product": "BC1C=CCC=C1OCN=C",
      "barrier": 38,
      "error": 1,
      "type": "addition"
    },
    {
      "product": "C=NC[O+]1[BH2-]C12C=CCC=C2",
      "barrier": 44,
      "error": 1
    }
  ]
}

---

{
  "reactant": "C/N=C/CCl.c1ccoc1",
  "reactions_kcal_mol": [
    {
      "product": "CN1[C@H]2C=C[C@H](O2)[C@@H]1CCl",
      "barrier": 26,
      "error": 1,
      "type": "[4+2] cycloaddition"
    },
    {
      "product": "C=N[C@H](CCl)[C@H]1CC=CO1",
      "barrier": 39,
      "error": 1,
      "type": "addition"
    },
    {
      "product": "CN(/C=C/Cl)C1C=COC1",
      "barrier": 48,
      "error": 1,
      "type": "addition"
    }
  ]
}

---

{
  "reactant": "C/N=C/C(=O)OC.Cl",
  "reactions_kcal_mol": [
    {
      "product": "CNC(Cl)C(=O)OC",
      "barrier": 11,
      "error": 1,
      "type": "addition"
    },
    {
      "product": "C/N=C/C(O)(Cl)OC",
      "barrier": 21,
      "error": 1,
      "type": "addition"
    },
    {
      "product": "C/N=C/C(=O)Cl.CO",
      "barrier": 30,
      "error": 1
    },
    {
      "product": "C/N=C/C(=O)O.CCl",
      "barrier": 60,
      "error": 1
    },
    {
      "product": "C/N=C(\\Cl)C(=O)OC.[H][H]",
      "barrier": 70,
      "error": 1
    }
  ]
}